Computed barriers for different R in [R]C(C=C)SC=CBr ([3,3] sigmatropic shift) (gas phase, electronic energies; lowest routes found; ±0.7 kcal/mol)

R = hydroxy: C=CC(O)S/C=C/Br → O/C=C/CC(Br)C=S

barrier, reaction energy (kcal/mol)
4-pyridyl: 21, -8
chloromethyl: 24, -5
2-furyl: 26, -9
carboxy: 27, -8
hydroxy: 28, -5
H: 28, -2